Calculated reaction energies (electronic energies, gas phase; products apart; closed-shell steps only; machine-learned potential, ±0.6 kcal/mol)

Reactant: CC(=O)CCC(O)(S)C#N
Product: CC(=O)CCC(=S)C#N.O
Reaction energy: 11.5 kcal/mol

Reactant: CC(=O)CCC(O)(S)C#N
Product: C[C@@]1(O)CC[C@@](S)(C#N)O1
Reaction energy: -3.2 kcal/mol

Reactant: CC(=O)CCC(O)(S)C#N
Product: CC(=O)CCC(=O)C#N.S
Reaction energy: 11.2 kcal/mol

Reactant: CC(=O)CCC(O)(S)C#N
Product: C#N.CC(=O)CCC(O)=S
Reaction energy: 7.9 kcal/mol

Reactant: CC(=O)CCC(O)(S)C#N
Product: C/C(O)=C/CC(O)(S)C#N
Reaction energy: 9.1 kcal/mol

Reactant: CC(=O)CCC(O)(S)C#N
Product: C=C(O)CCC(O)(S)C#N
Reaction energy: 14.4 kcal/mol

Reactant: CC#CCC(O)C#N
Product: C=C=CC.N#CC=O
Reaction energy: 25.5 kcal/mol

Reactant: CC#CCC(O)C#N
Product: C=C=C(C)N=C=CO
Reaction energy: 37.3 kcal/mol

Reactant: CC#CCC(O)C#N
Product: CC#CCC=O.[C-]#[NH+]
Reaction energy: 33.5 kcal/mol

Reactant: CC#CCC(O)C#N
Product: CC#C/C=C/C#N.O
Reaction energy: 7.7 kcal/mol

Reactant: CC#CCC(O)C#N
Product: C/C=C1\CC(C#N)O1
Reaction energy: -2.3 kcal/mol

Reactant: CC#CCC(O)C#N
Product: C/C(O)=C1\CC1C#N
Reaction energy: -1.2 kcal/mol

Reactant: CC#CCC(O)C#N
Product: C#C/C(C)=N\C=C\O
Reaction energy: 17.0 kcal/mol

Reactant: CC#CCC(O)C#N
Product: CC#CC.N#CC=O
Reaction energy: 21.4 kcal/mol

Reactant: CC#CCC(O)C#N
Product: CC1=CCC(O)=C=N1
Reaction energy: 27.6 kcal/mol

Reactant: N#CC(O)(Cc1ccc(F)cc1)B(O)O
Product: O=C(Cc1ccc(F)cc1)B(O)O.[C-]#[NH+]
Reaction energy: 30.9 kcal/mol

Reactant: N#CC(O)(Cc1ccc(F)cc1)B(O)O
Product: N#C[C@@]1(O)C[C@@H]2C=CC(F)=C[C@H]2OB1O
Reaction energy: 27.8 kcal/mol

Reactant: N#CC(O)(Cc1ccc(F)cc1)B(O)O
Product: Cc1ccc(F)cc1.N#CC(=O)B(O)O
Reaction energy: 20.7 kcal/mol